Computed reactions and their energies (electronic energies, gas phase; products apart; closed-shell steps only; machine-learned potential)

reaction, reaction energy (kcal/mol)
O=C=C1CC1(O)F>>O=C(F)CC#CO,-10 ± 1
O=C=C1CC1(O)F>>O=C=CCC(=O)F,-40 ± 1
O=C=C1CC1(O)F>>CC(=C=O)C(=O)F,-48 ± 1
O=C=C1CC1(O)F>>O=C1C/C1=C(\O)F,+7 ± 1
O=C=C1CC1(O)F>>F.O=C=C1CC1=O,+10 ± 1
O=C=C1CC1(O)F>>O=C(F)C1=C(O)C1,-2 ± 1
O=C=C1CC1(O)F>>O=C(O)C1=C(F)C1,+2 ± 1
CCC(=N)C(C)(C)N(C)N>>CC.CN(N)C(C)(C)C#N,+4 ± 1
CCC/C(=N/C)NC>>CCC=C(NC)NC,+9 ± 1
CCC/C(=N/C)NC>>C=C.C=C(NC)NC,+32 ± 1
CCC/C(=N/C)NC>>C.C=NC(=N)CCC,+14 ± 1
CCC/C(=N/C)NC>>C=N/C(CCC)=N\C.[H][H],+37 ± 1
CCC/C(=N/C)NC>>C=N.CCC/C=N/C,+27 ± 1
CCC/C(=N/C)NC>>CCC.CN=C=NC,+21 ± 1
CCN/C(N)=C(/O)OC>>CC[NH+](C)/C(N)=C(\[O-])O,-1 ± 1
CCN/C(N)=C(/O)OC>>CCNC(N)=C=O.CO,+26 ± 1
CCN/C(N)=C(/O)OC>>C=C.COC(O)=C(N)N,+20 ± 1
CCN/C(N)=C(/O)OC>>[CH2-]/[O+]=C(\O)C(N)NCC,+48 ± 1
C=C1OCCC(Cl)O1>>C=CC(Cl)OC(C)=O,-16 ± 1
C=C1OCCC(Cl)O1>>CC(=O)OC/C=C/Cl,-15 ± 1
C=C1OCCC(Cl)O1>>C=C(Cl)OCCC=O,+10 ± 1
C=C1OCCC(Cl)O1>>ClC[C@@]12OCC[C@@H]1O2,+5 ± 1
C=C1OCCC(Cl)O1>>C#COCCC(O)Cl,+36 ± 1
C=C1OCCC(Cl)O1>>C=CC(Cl)OC(=C)O,+10 ± 1
CCNC1=C(C)OC1>>C=C(NCC)C(C)=O,-36 ± 1
CCNC1=C(C)OC1>>C=C.CC1OCC1=N,+14 ± 1
CCNC1=C(C)OC1>>CCN=C=C(C)OC,+3 ± 1
C=C1C(=O)COPC1=S>>C=C1C(=O)COP=C1S,-5 ± 1
C=C1C(=O)COPC1=S>>C=C1C(=[SH+])POC=C1[O-],+39 ± 2
C=C1C(=O)COPC1=S>>C=C1C(=S)POC=C1O,+9 ± 1
C/C(=C\[SiH](C)N)C1(O)CC1>>C[Si@@H](N)C[C@]1(C)OC12CC2,+15 ± 1
C/C(=C\[SiH](C)N)C1(O)CC1>>C=C(C)C1(O)CC1.C[SiH]=N,+51 ± 1
C/C(=C\[SiH](C)N)C1(O)CC1>>C/C(=C\[SiH](C)N)C1=CC1.O,+33 ± 1
C/C(=C\[SiH](C)N)C1(O)CC1>>C[C@@H]([C@H]1N[Si@@H]1C)C1(O)CC1,+30 ± 1